Loss of formaldehyde, calculated barrier and reaction energy (electronic energies, gas phase; products apart; closed-shell steps only; machine-learned potential, ±0.02 eV)

(barrier, reaction energy; eV)
COP(C)C=O>>C=O.C=[O+][P-]C  2.81  +2.77
C=NC(OC)/C(C)=C/C>>C=N/C=C(/C)CC.C=O  2.10  +0.40
CC(C)(CO)N=O>>C=O.CC(C)=NO  1.36  +0.14
C=C(C)C(F)(NO)OC>>C=O.CC(C)=C(F)NO  2.37  +0.85
N/C(=C\F)CO>>C=O.N/C=C\F  4.55  +0.97
C=C([C@@H](C)CC)[C@H](C)OC>>C/C=C(/C)C(C)CC.C=O  2.09  +0.50